Computed reactions and their energies (electronic energies, gas phase; products apart; closed-shell steps only; machine-learned potential, ±2 kJ/mol)

Reactions of CC[C@@H](C)[C@](F)(S)Cl
  CCC(C)C(F)=S.Cl   ΔE = +31 kJ/mol  (loss of hydrogen chloride)
  CCC(C)C(=S)Cl.F   ΔE = +28 kJ/mol  (loss of hydrogen fluoride)
  CC/C(C)=C(\S)Cl.F   ΔE = +45 kJ/mol  (loss of hydrogen fluoride)
  CCCC.FC(=S)Cl   ΔE = +87 kJ/mol
  CC[C@H](S)[C@](C)(F)Cl   ΔE = -17 kJ/mol

Reactions of C[C@@H]1CN[C@H]1C(=N)N
  C=CCNC=C(N)N   ΔE = +45 kJ/mol
  C[C@@H]1CN[C@H]1C#N.N   ΔE = +58 kJ/mol  (loss of ammonia)
  C[C-]1C[NH2+]C1C(=N)N   ΔE = +265 kJ/mol  (hydrogen shift)
  CC1CNC1=C=N.N   ΔE = +182 kJ/mol  (loss of ammonia)

Reactions of COC1=C(Br)CCCB1
  C=[O+]C1=C(Br)CCC[BH2-]1   ΔE = +227 kJ/mol  ([1,4] hydrogen shift)
  C=CBC(OC)C(=C)Br   ΔE = +124 kJ/mol

Reactions of O[C@@H]1CN[C@@H](O)C1
  NCC(O)CC=O   ΔE = +18 kJ/mol
  O.OC1CC=NC1   ΔE = +40 kJ/mol  (loss of water)
  O.OC1C=CNC1   ΔE = +58 kJ/mol  (loss of water)
  CC(O)CNC=O   ΔE = -46 kJ/mol
  O.OC1C=CCN1   ΔE = +55 kJ/mol  (loss of water)
  O.O[C@H]1C[C@H]2CN21   ΔE = +185 kJ/mol  (loss of water)
  O=C1CNC(O)C1.[H][H]   ΔE = +90 kJ/mol  (loss of hydrogen)